Isomers by computed energy, kJ/mol (gas phase, electronic energies; best shapes found; from a machine-learned potential)

isomer,energy
C=C1N[SiH](C)C/C=N\SS1,0
C[SiH]1C/C=N/SCC(=S)N1,10 ± 9
C=C1N[SiH](C)C/C(=N/S)S1,10 ± 9
CC1=N[Si@@H](C)C[C@H](N=S)S1,81 ± 9
C=C1N[Si@@H](C)C[C@H](N=S)S1,108 ± 9

---

isomer,energy
O=CCON=C=S,0
O=NC1=CCOS1,67 ± 9
O/N=C1/SC12CO2,114 ± 9
O=NC(=S)C1CO1,119 ± 9
C=[O+]/C=C(\[S-])N=O,236 ± 9

---

isomer,energy
CS(=O)c1cc(CCl)n[nH]1,0
CS(=O)c1cc(CCl)[nH]n1,5 ± 3
O=S1CC12CC(CCl)=NN2,84 ± 3
[CH2-][S+](O)c1cc(CCl)n[nH]1,114 ± 3
CSC1=[NH+]N=C(CCl)C1[O-],153 ± 3

---

isomer,energy
OP(Cl)C/C=N/CS,0
OP(/C=N/CS)CCl,97 ± 2
C=NC(S)P(O)CCl,99 ± 2
OP(CCl)CN1CS1,164 ± 2
OP(/C=[NH+]/C[S-])CCl,200 ± 2

---

isomer,energy
CC(C)(C)c1cc[nH]n1,0
CC(C)(C)c1ccn[nH]1,1 ± 3
CC(C)(C)C(=N)C=C=N,111 ± 3
CC(C)(C)C1C=CN=N1,117 ± 3
CC1(C)CC12C=CNN2,202 ± 3
CC(C)(C)c1c[c-][nH+][nH]1,208 ± 3

---

isomer,energy
CC1(C)ONC[C@@H](S)[C@H]1N,0
CC1(C)C(N)C(S)C[NH+]1[O-],73 ± 3
CC(C)(CN)ONCC=S,91 ± 3

---

isomer,energy
Nc1cc([N+](=O)[O-])[nH]n1,0
Nc1cc(ON=O)n[nH]1,4 ± 3
Nc1cc([N+](=O)[O-])n[nH]1,9 ± 3
Nc1cc(=[N+]=O)n([O-])[nH]1,169 ± 3
N=C1C=C(N([O-])O)N=[NH+]1,204 ± 9

---

isomer,energy
CC/C(=C/C(C)O)C(=N)N,0
CCC(=C/CO)/C(N)=N/C,37 ± 3
CC/C(CC=O)=C(\N)NC,43 ± 3
CCC(/C=C/O)=C(\N)NC,71 ± 3
CCC(/C=C/O)=C(\[NH-])[NH2+]C,222 ± 3
CCC(/C=C/O)=C(\[NH3+])[N-]C,256 ± 3

---

isomer,energy
O=[N+]([O-])c1cc(C2CCC2)n[nH]1,0
O=NOc1cc(C2CCC2)n[nH]1,4 ± 4
[O-]/[N+](O)=C1\C=C(C2CCC2)N=N1,108 ± 4

---

isomer,energy
C[C@@H]1[C@H]2CO[C@]1(C)CSC2,0
CC1=C(C)C(CO)CSC1,45 ± 3
C=C(C)[C@@H](C)[C@@H](C=S)CO,133 ± 3